Addition, calculated barrier and reaction energy (electronic energies, gas phase; relative to the pair in contact; from a machine-learned potential)

(barrier, reaction energy; kcal/mol)
CC=[NH2+].O | CC([NH3+])O | 33.2 ± 0.3 | 0.5 ± 0.3
C=[N+]([O-])[O-].O=CC1=CC1 | O=[N+]([O-])CC1C/C1=C\[O-] | 4.1 ± 0.7 | -29.2 ± 0.6
C=[N+]([O-])[O-].N=C=NCC=O | [NH-]/C(C[N+](=O)[O-])=N/CC=O | 20.7 ± 0.7 | -8.2 ± 0.7
C=[N+]([O-])[O-].N=C=NCC=O | C=[N+]([O-])O/C([NH-])=N\CC=O | 19.9 ± 0.7 | 8.3 ± 0.7